Calculated reaction energies (gas phase, no zero-point energy; products apart; ±0.7 kcal/mol)

Reactions of C=CC(C)(C)C(CC)CN
→ CC[C@@H]1CN[C@@H](C)C1(C)C: energy change -16 kcal/mol
→ CC/C=C/N.CC=C(C)C: energy change 13 kcal/mol
→ C/C=C\CN.CC=C(C)C: energy change 18 kcal/mol
→ C=CC(C)(C)CCC.C=N: energy change 19 kcal/mol
→ C#C.CCC(CN)C(C)C: energy change 38 kcal/mol  (loss of acetylene)

Reactions of CC(C)C(S)/C(=C/O)CCO
→ CC(C)/C=C(/CCO)C(O)S: energy change 2 kcal/mol  ([1,3] shift of a group)
→ CC(C)[C@@H]1S[C@]1(CO)CCO: energy change -4 kcal/mol
→ CC(C)[C@@H](S)[C@@H](C=O)CCO: energy change -7 kcal/mol  ([1,3] hydrogen shift)
→ C=C/C(=C\O)C(S)C(C)C.O: energy change 10 kcal/mol  (loss of water)
→ CCC.O/C=C(/C=S)CCO: energy change 15 kcal/mol

Reactions of CC1O/C1=C/NSCO
→ CC1C([O-])=CN[S+]1CO: energy change 1 kcal/mol  ([1,5] shift of a group)
→ C/C=C1/OC1NSCO: energy change -8 kcal/mol  ([1,3] shift of a group)
→ C=S.C[C@@H]1O[C@]1(O)C=N: energy change -5 kcal/mol